Loss of methane, calculated barrier and reaction energy (gas phase, electronic energies; products apart; closed-shell steps only; machine-learned potential)

barrier, reaction energy in kJ/mol
C/C(O)=C(\S)C(C)O → C.CC(=O)/C(S)=C/O: 240 ± 2, 26 ± 2
CCN/N=C(\C)NC → C.CCNN=C=NC: 414 ± 2, 116 ± 2
CC(NN)OCC=O → C.N/N=C\OCC=O: 410 ± 9, 39 ± 2
C=CNC(C)(C)O → C.C=CNC(C)=O: 320 ± 2, -23 ± 2
CCN[C@@](C)(O)[C@@H](C)CC → C.CCNC(=O)C(C)CC: 307 ± 3, -39 ± 3
C=NC1(C)NCC=C1C → C.C=NC1=NCC=C1C: 365 ± 9, 31 ± 3